Loss of water, calculated reaction energy and barrier (gas phase, electronic energies; products apart, ions in contact; closed-shell steps only; machine-learned potential)

(reaction energy, barrier; kJ/mol)
- CC(C#COCO)CO → C=C(C)C#COCO.O: 41 ± 2, 301 ± 2
- OCCCC1CN1 → C1CC2CN2C1.O: 5 ± 2, 348 ± 2
- CC1=C(O)C(C)(O)NO1 → Cc1noc(C)c1O.O: -60 ± 3, 156 ± 3
- O[C@@]12NO[C@@H]1CCO2 → C1CC2ON=C2O1.O: 146 ± 2, 300 ± 2
- OC/C=C1/COCC(O)C1 → C=CC1=COCC(O)C1.O: 13 ± 2, 333 ± 2
- NC(N)(O)F → N=C(N)F.O: 49 ± 1, 233 ± 1
- CCN(O)CC=S → C/C=N\CC=S.O: -93 ± 2, 254 ± 2
- C/N=C1\[C@@H](C)C[C@@]1(C)O → C/N=C1/C(C)=CC1C.O: 61 ± 3, 303 ± 3
- CC(C)(CO)C(O)=[OH+] → CC1(C)COC1=[OH+].O: 40 ± 1, 219 ± 2
- C=C(C=N)[C@@H]1C[C@@H](O)CS1 → C=C(C=N)C1CC=CS1.O: 54 ± 3, 296 ± 3